Easiest reactions found, calculated (electronic energies, gas phase; products apart; from a machine-learned potential)

**C=C(C)C(C)(OF)SN**

| product | barrier (kJ/mol) | reaction energy (kJ/mol) |
|---|---|---|
| C=C(C)C(C)(F)OSN | 77 ± 9 | -314 ± 3 |
| C=C(C)F.CC(=O)SN | 186 ± 9 | -311 ± 3 |
| C=C(C)C(F)(OC)SN | 189 ± 3 | -282 ± 3 |
| C[C@]1(CF)O[C@@]1(C)SN | 192 ± 9 | -265 ± 3 |

**C=C[C@H](Br)[C@@H](C)CN**

| product | barrier (kJ/mol) | reaction energy (kJ/mol) |
|---|---|---|
| Br.C=C/C=C(/C)CN | 199 ± 2 | 72 ± 3 |
| C[C@H]1CN[C@@H](C)[C@@H]1Br | 233 ± 2 | -59 ± 2 |
| C[C@H]1CN[C@H](C)[C@@H]1Br | 239 ± 2 | -51 ± 2 |